Calculated relative energies of isomers, kcal/mol (electronic energies, gas phase; best shapes found; ±0.7 kcal/mol)

C=NC/C(C)=C(\C#CC)C=S < C=NCC(=C)C(=C=CC)C=S < C=NCC(=C)C1(C#CC)CS1 < C=C=C=C(CS)C(=C)CN=C
0.0, 4.2, 5.3, 14.4

CCc1c[nH]c(CO)n1 < CCC1=NC(CO)=NC1 < CCC1C=NC(CO)=N1 < C/C=C1/CNC(CO)=N1 < CCC1=N/C(=C\O)NC1
0.0, 11.2, 15.4, 17.8, 21.0